Lowest calculated barriers found (gas phase, electronic energies; reactants and products apart; closed-shell steps only; machine-learned potential)

product, reaction energy, barrier (kcal/mol)

Reactions of C=NC(O)=C=C(Cl)/C(S)=C\C
C=NC(=O)C#C/C(S)=C\C.Cl	2.8 ± 0.8	22.3 ± 0.8
CC1C[N-]C(O)=C=C(Cl)C1=[SH+]	9.7 ± 0.8	28.6 ± 0.8
CC1CNC(O)=C=C(Cl)C1=S	-15.1 ± 0.8	43.7 ± 0.8

---

Reactions of C=C(C)C(=O)S.C=C(CF)CCl
CC1=C(S)OC(CF)(CCl)CC1	-21.2 ± 0.8	25.3 ± 0.9
C=C(CC(C)(CF)CCl)C(=O)S	-22.2 ± 0.8	32.9 ± 0.8
CC(C)(C/C(=C\F)CCl)C(=O)S	-24.5 ± 0.8	33.9 ± 0.8
C=C(C)C(=S)OCC(CF)CCl	-12.2 ± 0.8	34.6 ± 0.8
C=C(C)C(S)OC/C(=C\F)CCl	7.0 ± 0.8	55.2 ± 0.8

---

Reactions of COC1=NC(=O)C1
C=C(N=C=O)OC	-7.5 ± 0.5	25.9 ± 0.5
CN1C(=O)CC1=O	-28.1 ± 0.5	55.7 ± 0.5
C=C=O.COC#N	29.1 ± 0.5	60.5 ± 0.5
COC1=CC(=O)N1	14.6 ± 0.5	99.4 ± 0.5

---

Reactions of C=C(F)C1CSC1(O)O
C=C(F)C(CS)C(=O)O	-19.9 ± 0.6	26.4 ± 0.7
C/C(F)=C\CSC(=O)O	-24.8 ± 0.6	33.3 ± 0.6
C/C(F)=C/CSC(=O)O	-25.6 ± 0.6	35.1 ± 0.6
C=C(F)C1CSC1=O.O	-1.2 ± 0.6	42.6 ± 0.6

---

Reactions of C=CC(C)(F)C(=O)/C(O)=C\C
C[C@H]1CC[C@@](C)(F)C(=O)C1=O	-27.6 ± 0.8	47.7 ± 0.8

---

Reactions of CC[C@](C)(F)[C@@H](Br)OC
C=C(CC)C(Br)OC.F	16.7 ± 0.6	58.3 ± 0.6
CC/C(C)=C(/Br)OC.F	17.9 ± 0.6	63.3 ± 0.6
C/C=C(\C)C(Br)OC.F	14.0 ± 0.6	63.5 ± 0.6
C/C=C(/C)C(Br)OC.F	19.1 ± 0.6	68.3 ± 0.6
CBr.CCC(C)(F)C=O	7.5 ± 0.6	68.8 ± 0.7
C.CCC(C)(F)C(=O)Br	-4.9 ± 0.6	86.4 ± 0.6

---

Reactions of CCC(=N)[SiH3].O=C(O)CCO
CCC(N)([SiH3])OC(=O)CCO	-12.9 ± 0.8	9.2 ± 0.8
CCC(=N)[SiH2]O.O=CCCO	-17.1 ± 0.8	47.2 ± 0.8
CCC([SiH3])NOC(=O)CCO	25.1 ± 0.8	63.6 ± 0.8

---

Reactions of COC=C=C(C)C(C)CBP
CO/C=C/[C@]1(C)B(P)C[C@H]1C	-13.9 ± 0.8	21.3 ± 0.8
C/C(C=O)=C(/C)C(C)CBP	-31.3 ± 0.8	70.0 ± 0.8
C#CC(=C)C(C)CBP.CO	18.2 ± 0.8	73.7 ± 0.8
CO[C@H]1C=C(C)[C@H](C)[C@@H]1BP	-27.0 ± 0.8	102.0 ± 0.8

---

Reactions of C/C=C/SCO.C=C(C)N1NO1
C=C(CC(CC)SCO)N1NO1	-22.2 ± 0.9	36.6 ± 0.8
C=C[C@H](C[C@H](C)N1NO1)SCO	-22.8 ± 0.8	36.8 ± 0.8

---

Reactions of CN1NC1O
CNNC=O	-25.8 ± 0.3	41.2 ± 0.4
CN(N)C=O	-27.4 ± 0.3	44.0 ± 0.4
C=NC(N)O	-31.6 ± 0.3	54.7 ± 0.3
CN1C=N1.O	31.6 ± 0.3	70.6 ± 0.4

---

Reactions of C=C1NCN1C.N=C(O)CCO
C=NC(=C)NC.NC(=O)CCO	-24.4 ± 0.8	23.0 ± 0.8

---

Reactions of CC/N=C(/N)C#CF
C/C=N\C(N)=C=CF	-9.9 ± 0.6	27.5 ± 0.6
CCNC(=N)C#CF	-0.8 ± 0.6	45.6 ± 0.6
CC[N-]C1=C=C(F)[NH2+]1	39.5 ± 0.6	48.1 ± 0.6
NC(=C=CF)N1CC1	7.3 ± 0.6	55.5 ± 2.1
C=NC(N)=C=C(C)F	-10.9 ± 0.6	61.2 ± 0.6